Computed activation energies (gas phase, electronic energies; closed-shell steps only; from a machine-learned potential)

C/C(=N\O)O[C@@](C)(F)[C@H](C)Br

| product | barrier (kJ/mol) |
|---|---|
| C=C(F)C(C)Br.CC(=O)NO | 200 ± 3 |
| C/C(F)=C(/C)Br.CC(=O)NO | 206 ± 3 |
| C/C(=[NH+]\[O-])O[C@@](C)(F)[C@H](C)Br | 257 ± 3 |
| C/C(O)=N\O.C=C(F)C(C)Br | 268 ± 3 |
| C/C(F)=C(/C)Br.C/C(O)=N\O | 289 ± 3 |
| C[C@H](Br)[C@](C)(F)O[C@@H](C)N=O | 348 ± 3 |


C=C1CONSC(=C)N1C

| product | barrier (kJ/mol) |
|---|---|
| C=C(C)N(C)C(=C)SN=O | 192 ± 3 |
| C=C(C=O)N(C)C(=C)SN | 193 ± 9 |
| C=C1[CH-]ONSC(=C)[NH+]1C | 325 ± 3 |
| [CH-]=C1CONSC(=C)[NH+]1C | 336 ± 3 |
| C=C1CONSC2(C)CN12 | 424 ± 9 |


CN1CC=C(C(C)(C)Cl)C1

| product | barrier (kJ/mol) |
|---|---|
| C=C(C)C1=CCN(C)C1.Cl | 189 ± 3 |
| CC(C)=C1CC(Cl)N(C)C1 | 251 ± 3 |


C=CC[SiH2]CN(C)C(N)OC

| product | barrier (kJ/mol) |
|---|---|
| C=CC[SiH-]C[NH+](C)C(N)OC | 235 ± 3 |
| C=CC[SiH2]NC(OC)N(C)C | 240 ± 3 |
| C.C=CC[SiH2]CN(C)C(N)=O | 403 ± 4 |
| CO[C@@H](N)N(C)[C@@H]1CCC[SiH2]1 | 407 ± 3 |


CC1=C(O)N2CCC1C2

| product | barrier (kJ/mol) |
|---|---|
| C=C.CC1=CCN=C1O | 146 ± 3 |
| CC1=C([O-])[NH+]2CCC1C2 | 160 ± 3 |
| CCC1C=NC(O)=C1C | 212 ± 9 |
| C[C@@H]1C(=O)N2CC[C@@H]1C2 | 265 ± 3 |
| C[C@@H]1[C@H]2C[C@@H]3N(C2)[C@]13O | 393 ± 3 |


C/C=C/B(C)SC

| product | barrier (kJ/mol) |
|---|---|
| C=[S+]/[B-](C)=C\CC | 231 ± 2 |
| C=CC.CB1CS1 | 236 ± 2 |
| CSB(C)C1CC1 | 293 ± 9 |
| CB1CC(C)CS1 | 368 ± 2 |
| C.CSB1C=C1C | 474 ± 2 |


Cl[C@@H]1[C@@H]2C=N[C@H]1O2

| product | barrier (kJ/mol) |
|---|---|
| Cl[C@H]1C=N[C@@H]2O[C@@H]21 | 143 ± 2 |


CCNSC(S)(Cl)Br

| product | barrier (kJ/mol) |
|---|---|
| CCNSC(=S)Br.Cl | 137 ± 2 |
| Br.CCNSC(=S)Cl | 141 ± 2 |
| CCN[SH+]C([S-])(Cl)Br | 156 ± 2 |
| CCNC(S)(Cl)SBr | 161 ± 3 |
| CCNC(S)(Br)SCl | 174 ± 2 |
| CCNC(Cl)(Br)SS | 249 ± 2 |